Calculated reactions, lowest barriers found (electronic energies, gas phase; relative to separate molecules; products apart, ions in contact; closed-shell steps only; from a machine-learned potential)

{
  "reactant": "NNC(N)=S.OCCOCS",
  "reactions_kcal_mol": [
    {
      "product": "N[C]NN.OCCOCSS",
      "barrier": 47.9,
      "reaction_energy": 36.1,
      "error": 0.8
    },
    {
      "product": "NN[C@@H](N)S[C@@H](S)OCCO",
      "barrier": 74.1,
      "reaction_energy": 9.6,
      "error": 0.8,
      "type": "addition"
    }
  ]
}

{
  "reactant": "C=NOC1=C(C)C(C)CCO1",
  "reactions_kcal_mol": [
    {
      "product": "C=N[C@@]1(C)C(=O)OCC[C@H]1C",
      "barrier": 20.6,
      "reaction_energy": -48.0,
      "error": 2.1,
      "type": "[1,3] shift of a group"
    }
  ]
}

{
  "reactant": "CC(OBr)ON=C=C=S",
  "reactions_kcal_mol": [
    {
      "product": "CC(=O)OBr.N#CC=S",
      "barrier": 16.0,
      "reaction_energy": -66.2,
      "error": 0.7
    },
    {
      "product": "CC=O.O=[N+]=C=C=S.[Br-]",
      "barrier": 35.7,
      "reaction_energy": 13.6,
      "error": 2.1
    }
  ]
}

{
  "reactant": "CC(C)(C)/C=[NH+]\\C(C)(C)C",
  "reactions_kcal_mol": [
    {
      "product": "CC(C)=[NH+]C(C)C(C)(C)C",
      "barrier": 80.7,
      "reaction_energy": -15.1,
      "error": 2.1,
      "type": "[1,3] shift of a group"
    },
    {
      "product": "C[C+](C)C.[CH]NC(C)(C)C",
      "barrier": 94.6,
      "reaction_energy": 77.3,
      "error": 0.8,
      "type": "dissociation"
    }
  ]
}

{
  "reactant": "C#C/N=C(\\COC)OC",
  "reactions_kcal_mol": [
    {
      "product": "C=C=N/C(=C\\OC)OC",
      "barrier": 54.1,
      "reaction_energy": 1.4,
      "error": 0.7,
      "type": "[1,5] hydrogen shift"
    },
    {
      "product": "C#CNC(=C)OC.C=O",
      "barrier": 66.5,
      "reaction_energy": 18.8,
      "error": 0.6,
      "type": "loss of formaldehyde"
    },
    {
      "product": "C=C(N=C=COC)OC",
      "barrier": 72.8,
      "reaction_energy": 2.1,
      "error": 0.7,
      "type": "[1,5] shift of a group"
    }
  ]
}

{
  "reactant": "C=C=C=C(C)OC(SC)SC",
  "reactions_kcal_mol": [
    {
      "product": "C=CC#CC.CSC(=O)SC",
      "barrier": 40.9,
      "reaction_energy": -18.4,
      "error": 0.8
    },
    {
      "product": "C=C=C(C(C)=O)C(SC)SC",
      "barrier": 41.1,
      "reaction_energy": -29.7,
      "error": 2.2,
      "type": "[1,3] shift of a group"
    },
    {
      "product": "C=C(C#CC)OC(SC)SC",
      "barrier": 63.1,
      "reaction_energy": -7.5,
      "error": 0.8,
      "type": "[1,5] hydrogen shift"
    },
    {
      "product": "C#CC#CC.CSC(O)SC",
      "barrier": 75.6,
      "reaction_energy": 19.2,
      "error": 0.8
    }
  ]
}